Isomers, calculated energies in kJ/mol (electronic energies, gas phase; best shapes found; machine-learned potential)

C/C=C\C=C(/C)C(N)=O  0
C=CC=C=C(C)C(N)O  171 ± 3
C/C=C\C1=C(C(N)O)C1  250 ± 3

NCCC(=O)F  0
NCC(=O)CF  78 ± 2
NCC(F)C=O  93 ± 2
N/C=C(\F)CO  114 ± 2
N/C=C(/F)CO  127 ± 2
NCC1(F)CO1  148 ± 2
OCC1(F)CN1  159 ± 2

O=C1NCNCC1=C=C=S  0
N=C=C(C=C=S)CNC=O  24 ± 3
C=NCC(=C=C=S)C(N)=O  33 ± 3
C=C(C=C=S)C(=N)OC=N  35 ± 3
N=C1OCN2CC12C=C=S  61 ± 3
N=C1OCNCC1=C=C=S  66 ± 3
N#COCNCC#CC=S  158 ± 3

C/C=C\BCC=N  0
C=CC1BCCN1  8 ± 2
C=C[BH-]1C=[NH+]CC1  9 ± 2
C[C@@H]1[C@H]2BCCN12  13 ± 2
C=C1[BH2-]CC[NH+]=C1  51 ± 2
BC(C=C)NC=C  93 ± 2

NBOC1CCCC1  0
NB[C@@H]1CC[C@H](O)C1  122 ± 2
CCC(BN)CC=O  147 ± 2
CC(BN)CCC=O  148 ± 2

CCCC1=CCOC1  0
C=C1CCCOCC1  6 ± 1
C1C[C@@H]2CC[C@@H]2CO1  15 ± 1
C1CC2(C1)CCOC2  26 ± 1
C=CC1(CO)CCC1  63 ± 1

CC1OCCSCN1N  0
CSCCOC(C)N=N  47 ± 3
C=CSCN(N)C(C)O  56 ± 3
C=COCCSCNN  83 ± 3
C/C=[N+](\[NH-])CSCCO  91 ± 3

C=NN1C(C)=CCC1NC  0
C=N/N=C(\C)C(C)/C=N/C  13 ± 3
C=N/N=C(\C)[C@@H]1C[C@H]1NC  65 ± 3
C=C(/N=N/C)[C@@H]1C[C@H]1NC  106 ± 3
C/N=N/[C@@]1(C)[C@@H]2[C@H](NC)[C@@H]21  179 ± 3

CC1CC=NCC1(C)C  0
CC1C=CC(C)(C)CN1  19 ± 3
C=CC(C)(C)C/N=C\C  95 ± 3

S=C1NCSC=C1S  0
S=C1NCSC12CS2  16 ± 2
S=C1CSCNC1=S  32 ± 2
S=C1CSCN=C1S  51 ± 2
C=C(S)C(=S)NC=S  57 ± 2
C=NC(=S)C(=S)CS  124 ± 2
N=CSCC(S)=C=S  131 ± 2
SC12CSCN=C1S2  133 ± 2